Computed reactions, easiest found (electronic energies, gas phase; from a machine-learned potential, ±0.6 kcal/mol)

**N=C=C1CC(S)CC1=O**

| product | reaction energy (kcal/mol) | barrier (kcal/mol) | kind |
|---|---|---|---|
| N#CC1=C(O)CC(S)C1 | -16 | 26 | [1,5] hydrogen shift |
| C=C(O)C(=C=N)CC=S | 29 | 57 |  |
| CC(=O)C(=C=N)CC=S | 13 | 79 |  |